Isomers by computed energy, kJ/mol (gas phase, electronic energies; best shapes found; machine-learned potential, ±3 kJ/mol)

| isomer | energy |
|---|---|
| C/C=C(/C=O)NNC | 0 |
| CN/N=C1/[C@H](O)[C@@H]1C | 118 |
| C=C/C(=C/[O-])N[NH2+]C | 143 |

| isomer | energy |
|---|---|
| C[C@](N)(C#CO)[C@H](P)S | 0 |
| C[C@]12[NH2+][C-]1[C@H](O)S[C@H]2P | 51 |
| C[C@@]1(N)[C@H](P)S[C@H]1[C]O | 52 |
| CC(N)(C#CO)C1[PH3]S1 | 98 |

| isomer | energy |
|---|---|
| CC(=S)C(C#CF)C(C)(C)C | 0 |
| C=C(S)C(C#CF)C(C)(C)C | 18 |
| CC(C)(C)[C@H]1C2=C(F)S[C@]21C | 74 |

| isomer | energy |
|---|---|
| N[C@H]1CS[C@@](Cl)(CF)C1 | 0 |
| CC(F)(Cl)CSCC=N | 41 |
| CC(Cl)(CF)S/C=C/N | 53 |
| CC(Cl)(CF)SCC=N | 67 |